Calculated reaction energies (gas phase, no zero-point energy; closed-shell steps only; machine-learned potential, ±0.7 kcal/mol)

reaction, reaction energy (kcal/mol)
CO/C(C)=C1\CSC(C)C1 >> C=C(CC(C)=S)C(C)OC  14
CO/C(C)=C1\CSC(C)C1 >> C=CSCC(=C)C(C)OC  22
CO/C(C)=C1\CSC(C)C1 >> C=CC/C(CS)=C(\C)OC  20
CO/C(C)=C1\CSC(C)C1 >> COC1=C(C)CC(C)SC1  -2